Computed reactions and their energies (electronic energies, gas phase; products apart, ions in contact; closed-shell steps only; machine-learned potential)

C[C@]1(F)OCO[C@@H](S)O1
1. CC(F)(OC=S)OCO; energy change 29 ± 3 kJ/mol
2. CC(O)(F)OCOC=S; energy change 3 ± 3 kJ/mol
3. C=O.CC(=O)F.O=CS; energy change 79 ± 3 kJ/mol
4. C=C1OCOC(S)O1.F; energy change 123 ± 3 kJ/mol  (loss of hydrogen fluoride)

* * *

C=C(S)CC(C)(N)C(C)(C)O
1. C=C(C)S.CC(=N)C(C)(C)O; energy change 58 ± 3 kJ/mol
2. C=C(S)[CH-]C(C)([NH3+])C(C)(C)O; energy change 259 ± 3 kJ/mol  ([1,3] hydrogen shift)
3. C=C=S.CC(C)(N)C(C)(C)O; energy change 98 ± 3 kJ/mol
4. C.C=C(S)CC(C)(N)C(C)=O; energy change 45 ± 3 kJ/mol  (loss of methane)
5. C=C(S)CC(C)N.CC(C)=O; energy change 47 ± 3 kJ/mol  (loss of acetone)
6. C.C=C(S)CC(C)(N)C(=C)O; energy change 76 ± 3 kJ/mol  (loss of methane)

* * *

C=C(C)OC(C)=C=C1CC1
1. CC#CC1(CC(C)=O)CC1; energy change -135 ± 2 kJ/mol  ([3,3] sigmatropic shift)
2. C=C=C=C1CC1.CC(C)=O; energy change 49 ± 2 kJ/mol  (loss of acetone)
3. C#CC.CC(=O)C=C1CC1; energy change 12 ± 2 kJ/mol
4. C=C=C.CC(=O)C=C1CC1; energy change 17 ± 2 kJ/mol

* * *

O=C(CBr)CCCO
1. OC1(CBr)CCCO1; energy change -26 ± 2 kJ/mol
2. OCCC/C(O)=C\Br; energy change 47 ± 2 kJ/mol  ([1,3] hydrogen shift)
3. CBr.O=C1CCCO1; energy change -16 ± 2 kJ/mol  (loss of bromomethane)
4. OCC/C=C(/O)CBr; energy change 48 ± 2 kJ/mol  ([1,3] hydrogen shift)
5. C=CCC(=O)CBr.O; energy change 60 ± 2 kJ/mol  (loss of water)
6. CCCOC(=O)CBr; energy change -41 ± 2 kJ/mol
7. C=O.CCC(=O)CBr; energy change 84 ± 2 kJ/mol  (loss of formaldehyde)

* * *

C=C(C)CC(=O)CC(F)(F)F
1. C=C(C)C.O=C=CC(F)(F)F; energy change 119 ± 3 kJ/mol
2. C=C(C)C/C(O)=C\C(F)(F)F; energy change 44 ± 3 kJ/mol  ([1,3] hydrogen shift)
3. C#CC.C=C(O)CC(F)(F)F; energy change 190 ± 3 kJ/mol
4. C=C(C)/C=C(\O)CC(F)(F)F; energy change 23 ± 3 kJ/mol  ([1,3] hydrogen shift)
5. CC1=CC(CC(F)(F)F)OC1; energy change 8 ± 3 kJ/mol
6. C=C1COC(CC(F)(F)F)C1; energy change 21 ± 3 kJ/mol
7. CC1(F)CC(=O)CC(F)(F)C1; energy change -70 ± 3 kJ/mol
8. CC1(CF)CC(=O)CC1(F)F; energy change -35 ± 3 kJ/mol

* * *

C#CC/C=C(\[O-])OC
1. C#CCC#C[O-].CO; energy change 91 ± 1 kJ/mol  (loss of methanol)
2. C#CC/C=C(\[O-])[OH+][CH2-]; energy change 279 ± 1 kJ/mol  ([1,2] hydrogen shift)
3. C#CC/C([O-])=C/OC; energy change 65 ± 1 kJ/mol